[1,5] hydrogen shift, calculated barrier and reaction energy (gas phase, electronic energies; closed-shell steps only; machine-learned potential)

(barrier, reaction energy; kcal/mol)
C=C/C(Cl)=C(/O)CC → C/C=C(O)\C(Cl)=C/C: 43 ± 1, 5 ± 1
C=N/C=C/C(N)O → C/N=C/C=C(\N)O: 86 ± 1, -16 ± 1
C/C(O)=C(\N)C(=O)Cl → CC(=O)/C(N)=C(\O)Cl: 8 ± 1, 7 ± 1
COC[C@H]1C=C[O+]=C1[C@@H]1CO1 → C[OH+]CC1C=CO/C1=C1\CO1: 34 ± 1, 18 ± 1
OC(S)C#C/C=C/F → OC(S)=C=C=CCF: 69 ± 1, 5 ± 1
CC1=C(O)CC(C)C1=O → CC1=C(O)C(C)CC1=O: 90 ± 1, 0 ± 1
C=C(C)/C=N/CSS → CC(C)=C/N=C/SS: 77 ± 1, -2 ± 1
NC=C=C(C#CF)ON → NC#CC(=C=CF)ON: 44 ± 1, -11 ± 1
C=NC1=COCC12CN2 → C[N-]C1=COCC12C=[NH+]2: 64 ± 2, 56 ± 2
C=C(O)/C(C)=C(/C)NN → CC(=N\N)/C(C)=C(\C)O: 20 ± 1, -12 ± 1
OC1=C(Br)OCC=C1 → OC1=CC=COC1Br: 44 ± 1, -9 ± 1
CC1CC=C(O)/C(=C/Br)S1 → CC1C=CC(O)=C(CBr)S1: 67 ± 1, -2 ± 1
C=C(C#CN)C(=O)F → CC(=C=C=N)C(=O)F: 69 ± 1, 1 ± 1
C/C=N\C(=C=N)SCOC → C=C/N=C(/C=N)SCOC: 62 ± 1, -12 ± 1
C=C=C=C(C)C(F)SC(=N)Cl → C=C(C#CC)C(F)SC(=N)Cl: 62 ± 1, -13 ± 1